Easiest reactions found, calculated (gas phase, electronic energies; products apart; machine-learned potential)

**CC1=C(F)N2CSC12**

| product | barrier (kcal/mol) | reaction energy (kcal/mol) | kind |
|---|---|---|---|
| C=N/C(F)=C(/C)C=S | 30.0 ± 0.6 | -23.1 ± 0.6 |  |
| CC1=CSCN=C1F | 31.1 ± 0.6 | -44.0 ± 0.6 | ring opening |
| CC1=CN2CSC12F | 41.0 ± 2.2 | -1.8 ± 0.6 | [1,3] shift of a group |
| CC1=CN(C=S)C1F | 55.2 ± 0.6 | -14.2 ± 0.6 |  |

* * *

**CS(=O)(=O)OCCCC=O**

| product | barrier (kcal/mol) | reaction energy (kcal/mol) | kind |
|---|---|---|---|
| C=CCC=O.CS(=O)(=O)O | 48.1 ± 0.7 | 18.2 ± 0.7 |  |
| CS1(=O)(O)OC=CCCO1 | 64.8 ± 0.8 | 56.0 ± 0.8 |  |
| C=S(=O)(O)OCCCC=O | 70.5 ± 0.7 | 46.0 ± 0.7 | [1,3] hydrogen shift |
| CS(=O)(=O)OCC/C=C/O | 71.9 ± 0.7 | 9.4 ± 0.7 | [1,3] hydrogen shift |